Calculated relative energies of isomers, kJ/mol (gas phase, electronic energies; best shapes found; machine-learned potential)

O=C=CC=[OH+]  0
O=CCC#[O+]  63 ± 1
O=CC=C=[OH+]  227 ± 1

---

CO[C@H]1NSNC[C@H](C)O1  0
CO[C@@H](N)O[C@@H](C)/C=N/S  37 ± 9
CO[C@@H](N)O[C@@H](C)CN=S  106 ± 9

---

N#C[SiH](O)C1CCC1  0
N#CC1([SiH2]O)CCC1  47 ± 2
O[SiH2]N=C=C1CCC1  103 ± 2
C=CCC(=C=N)[SiH2]O  123 ± 2

---

CCB(O)O/C=N/O  0
CCB(O)OCN=O  73 ± 2
CCB1OCN(O)O1  138 ± 2
CCB([O-])OC[NH+]=O  196 ± 2

---

C=NC1CSC(=S)CC1=C  0
C=NC(=C)C(=C)CC(=S)S  55 ± 3
S=C1C[C@@]23CCN2[C@H]3CS1  55 ± 3
C=NC(C=S)C(=C)CC=S  116 ± 3
C#CCC(=S)SC/C=N/C  124 ± 3
C=[NH+]C1CSC([S-])=CC1=C  127 ± 3
C=NC1C[SH+]C([S-])=CC1=C  146 ± 3

---

CC1CSCN=C1N  0
CC1CSCNC1=N  14 ± 2
CC1=C(N)NCSC1  31 ± 2
CC(C#N)CSCN  36 ± 2
C=C(C)C(=N)NCS  63 ± 2
CCCSCNC#N  71 ± 2
CCCSCN=C=N  86 ± 2
C=NC(=N)C(C)CS  94 ± 2
CC1=C([NH-])[NH2+]CSC1  212 ± 2